Isomers by computed energy, kJ/mol (gas phase, electronic energies; best shapes found; ±3 kJ/mol)

C/N=[N+](\[O-])C(C)C  0
CCCN(C)N=O  1
CNCCCN=O  58

C[C@@H](S)N1CNC[C@@H]1C#N  0
C=NC[C@H](C#N)N[C@@H](C)S  42
C=NC[C@H](C#N)[NH2+][C@@H](C)[S-]  144
C=NCN=C=CNC(C)S  193